Calculated start, saddle point and product (gas phase, electronic energies; ±3 kJ/mol)

CC[C@]1(O)[C@H](C)CO[C@H]1S → CC[C@@](O)(C=S)[C@H](C)CO

24
reactant, positions in Å
C -0.3 -2.4 -0.1
C -1.0 -1.1 -0.6
C -0.6 0.2 -0.1
O -1.7 1.1 -0.2
C 0.5 0.9 -0.8
C 1.8 0.1 -1.1
C 0.9 2.0 0.2
O 0.7 1.4 1.5
C -0.1 0.2 1.4
S -1.4 0.1 2.6
H -0.6 -3.3 -0.7
H 0.8 -2.3 -0.3
H -0.4 -2.5 0.9
H -2.1 -1.3 -0.3
H -1.0 -1.1 -1.7
H -2.4 0.8 0.3
H 0.2 1.4 -1.7
H 1.5 -0.7 -1.8
H 2.2 -0.4 -0.2
H 2.5 0.7 -1.6
H 0.2 2.9 0.2
H 1.9 2.4 0.2
H 0.5 -0.7 1.6
H -1.8 1.4 2.4

24
transition state, 134 kJ/mol above the reactant
C -0.2 -2.4 -0.3
C -1.0 -1.2 -0.7
C -0.7 0.1 -0.1
O -1.8 0.9 -0.3
C 0.4 0.9 -0.7
C 1.7 0.2 -1.0
C 0.6 2.0 0.3
O 0.5 1.3 1.6
C -0.3 0.1 1.4
S -1.6 0.3 2.6
H -0.4 -3.3 -0.8
H 0.9 -2.3 -0.4
H -0.4 -2.7 0.8
H -2.0 -1.5 -0.5
H -0.9 -1.1 -1.8
H -2.3 0.9 0.6
H 0.1 1.4 -1.7
H 1.6 -0.6 -1.7
H 2.1 -0.2 -0.1
H 2.5 0.9 -1.4
H -0.2 2.8 0.2
H 1.6 2.5 0.3
H 0.4 -0.8 1.6
H -0.4 1.6 2.3

24
product, 37 kJ/mol relative to the reactant
C -0.2 -2.5 -0.4
C -1.0 -1.3 -0.8
C -0.8 0.1 -0.0
O -2.0 0.8 -0.3
C 0.4 0.9 -0.6
C 1.7 0.2 -0.7
C 0.6 2.2 0.3
O 1.2 1.8 1.5
C -0.7 -0.3 1.4
S -1.8 -0.1 2.5
H -0.4 -3.3 -1.1
H 0.9 -2.3 -0.3
H -0.5 -2.8 0.6
H -2.0 -1.5 -0.8
H -0.7 -1.0 -1.9
H -2.5 0.7 0.5
H 0.0 1.2 -1.5
H 1.6 -0.6 -1.5
H 2.0 -0.3 0.2
H 2.5 0.9 -1.0
H -0.4 2.6 0.4
H 1.2 2.9 -0.3
H 0.3 -0.8 1.7
H 1.0 2.5 2.2

Changing bonds at start, saddle and product (Å; atoms numbered as listed): O8–C9 1.41, 1.52, 2.78; S10–H24 1.34, 1.72, 3.85; O8–H24 2.71, 1.18, 0.96